[R]C=O with furan (addition): computed barriers against R (gas phase, no zero-point energy; relative to separate molecules; lowest routes found; machine-learned potential)

R = methoxy: COC=O.c1ccoc1 → COC(=O)C1C=CCO1

barrier, eV
N#CC=O.c1ccoc1 → N#CC(=O)C1C=CCO1: 1.84 ± 0.03
O=CC(F)(F)F.c1ccoc1 → O=C(C1C=CCO1)C(F)(F)F: 1.88 ± 0.03
O=C[SiH3].c1ccoc1 → O=C([SiH3])C1C=CCO1: 1.93 ± 0.03
O=CCC(=O)O.c1ccoc1 → O=C(O)CC(=O)C1C=CCO1: 1.96 ± 0.02
O=CS.c1ccoc1 → O=C(S)C1C=CCO1: 1.97 ± 0.02
O=CF.c1ccoc1 → O=C(F)C1C=CCO1: 1.97 ± 0.02
C=O.c1ccoc1 → O=CC1C=CCO1: 1.98 ± 0.01
O=CC(=O)O.c1ccoc1 → O=C(O)C(=O)C1C=CCO1: 2.03 ± 0.02
CC=O.c1ccoc1 → CC(=O)C1C=CCO1: 2.07 ± 0.01
O=CC1CC1.c1ccoc1 → O=C(C1CC1)C1C=CCO1: 2.09 ± 0.02
C=CC=O.c1ccoc1 → C=CC(=O)C1C=CCO1: 2.16 ± 0.02
O=Cc1ccncc1.c1ccoc1 → O=C(c1ccncc1)C1C=CCO1: 2.17 ± 0.04
COC=O.c1ccoc1 → COC(=O)C1C=CCO1: 2.19 ± 0.02